Calculated reaction path (gas phase, electronic energies; ±0.5 kcal/mol)

CCCC(Br)CC → Br.CC/C=C/CC (loss of hydrogen bromide)

20
reactant, positions in Å
C -0.093 -0.374 -0.647
C 0.084 0.429 0.626
Br -0.879 2.139 0.455
C 0.503 0.254 -1.898
C 0.324 -0.641 -3.117
C -0.412 -0.304 1.858
C -0.148 0.417 3.170
H 0.384 -1.346 -0.476
H -1.158 -0.568 -0.797
H 1.122 0.735 0.749
H 0.036 1.222 -2.075
H 1.567 0.444 -1.731
H 0.749 -0.185 -4.010
H 0.810 -1.605 -2.969
H -0.733 -0.826 -3.306
H 0.094 -1.274 1.865
H -1.477 -0.505 1.738
H -0.691 1.359 3.212
H 0.914 0.634 3.286
H -0.461 -0.193 4.017

20
transition state, 51 kcal/mol above the reactant
C 0.090 -0.463 -0.588
C 0.324 0.182 0.631
Br -1.987 1.786 0.172
C 0.806 -0.037 -1.853
C 0.146 -0.621 -3.092
C -0.038 -0.389 1.941
C -0.198 0.615 3.069
H -0.239 -1.498 -0.521
H -0.932 0.200 -0.529
H 0.814 1.151 0.614
H 0.797 1.054 -1.900
H 1.851 -0.349 -1.803
H 0.662 -0.300 -3.995
H 0.169 -1.711 -3.064
H -0.893 -0.306 -3.161
H 0.793 -1.076 2.160
H -0.920 -1.019 1.820
H -1.029 1.282 2.854
H 0.705 1.212 3.188
H -0.386 0.098 4.008

20
product, +18 kcal/mol relative to the reactant
C 0.511 -0.655 -0.519
C 0.716 -0.067 0.663
Br -2.435 1.812 -0.331
C 0.999 -0.137 -1.838
C -0.078 -0.145 -2.919
C 0.301 -0.632 1.988
C -0.473 0.366 2.845
H -0.018 -1.605 -0.541
H -1.313 0.944 -0.171
H 1.249 0.881 0.687
H 1.399 0.869 -1.707
H 1.832 -0.764 -2.168
H 0.331 0.174 -3.877
H -0.489 -1.146 -3.047
H -0.900 0.523 -2.665
H 1.199 -0.938 2.529
H -0.290 -1.534 1.827
H -1.414 0.646 2.373
H 0.107 1.276 2.996
H -0.699 -0.054 3.823

Changing bonds at start, saddle and product (Å; atoms numbered as listed): C1–H9 1.09, 1.22, 2.45; C2–Br3 1.97, 2.85, 3.80; Br3–H9 3.00, 2.03, 1.43